[R]C1=CC(=O)OC1=O with phosphaethene ([4+2] cycloaddition): calculated barriers for 10 substituents R (gas phase, electronic energies; relative to separate molecules; lowest routes found; machine-learned potential, ±0.8 kcal/mol)

R = aminomethyl: C=P.NCC1=CC(=O)OC1=O → NCC1=C2OCPC1C(=O)O2

barrier, reaction energy (kcal/mol)
R = trifluoromethyl, 37.2, 30.4
R = vinyl, 40.4, 32.2
R = formyl, 40.8, 25.9
R = methoxymethyl, 41.7, 34.8
R = trimethylsilyl, 41.8, 34.3
R = dimethylphosphino, 42.6, 33.0
R = aminomethyl, 42.8, 35.5
R = cyclopropyl, 44.4, 34.6
R = methyl, 45.0, 35.4
R = hydroxy, 45.9, 37.8